Easiest reactions found, calculated (gas phase, no zero-point energy; products apart; closed-shell steps only; ±0.6 kcal/mol)

# COC(C)(NO)SC

| product | barrier (kcal/mol) | reaction energy (kcal/mol) | kind |
|---|---|---|---|
| COC(C)(O)NSC | 48.0 | -33.7 |  |
| C=C(NO)OC.CS | 52.3 | +21.6 | loss of methanethiol |
| CO.CS/C(C)=N/O | 52.5 | +2.4 | loss of methanol |